Computed reactions, easiest found (electronic energies, gas phase; products apart)

CC#C[C@H]1N[C@@H](C)[C@@H]1Br
- CC#C/C=C/Br.CC=N: Ea = 53.5 ± 2.1 kcal/mol, reaction energy 12.0 ± 0.6 kcal/mol  (retro-[2+2] cycloaddition)
- CC1=[C-]C2C(Br)C(C)[NH+]12: Ea = 56.3 ± 0.6 kcal/mol, reaction energy 52.0 ± 0.6 kcal/mol  (ring closure (ring of 4))
- C=C[C@H](Br)[C@H](N)C#CC: Ea = 70.9 ± 0.6 kcal/mol, reaction energy -4.8 ± 0.6 kcal/mol